Partners for CC[SiH2]Cl: lowest computed barriers found (electronic energies, gas phase; reactants and products apart; from a machine-learned potential, ±0.5 kcal/mol)

| partner | products | barrier (kcal/mol) | reaction energy (kcal/mol) |
|---|---|---|---|
| ozone | CC[SiH](Cl)OOO | 16 | -80 |
| phosphaethene | CC[SiH](Cl)CP | 27 | -36 |
| 2-methoxybutadiene | C/C=C(\C[SiH](Cl)CC)OC | 32 | -33 |
| hydrogen chloride | CC[SiH](Cl)Cl.[H][H] | 37 | -21 |
| hydrogen sulfide | CC[SiH](S)Cl.[H][H] | 49 | -11 |